Calculated relative energies of isomers, eV (electronic energies, gas phase; best shapes found; machine-learned potential, ±0.03 eV)

| isomer | energy |
|---|---|
| CC(=S)C(C)(SO)C(N)=O | 0.00 |
| C=C(S)C(C)(SO)C(N)=O | 0.23 |
| CC1(S)S(=O)C1(C)C(N)=O | 0.27 |
| C[C@@]1(S)NC(=O)[C@@]1(C)SO | 0.43 |
| C=C1S[C@@](N)(O)[C@]1(C)SO | 0.93 |
| C=C(S)[C@@]1(C)SO[C@]1(N)O | 1.20 |